[1,2] hydrogen shift, calculated reaction energy and barrier (gas phase, no zero-point energy; closed-shell steps only; machine-learned potential)

(reaction energy, barrier; kcal/mol)
CCC(O)(Cl)/C(=C/S)SC | CCC(O)(Cl)/C(C[S-])=[S+]\C | +46 ± 2 | 50 ± 1
CC1(O)[SiH2]S1 | CC1(O)[SiH-][SH+]1 | +28 ± 1 | 42 ± 1
C=C(CN=O)OC | C=C(/C=[NH+]\[O-])OC | -8 ± 1 | 47 ± 1
C/C=N/C(C)N=O | C/C=N/C(C)=[NH+]\[O-] | -10 ± 1 | 41 ± 1
CC/C=C(\CO)SC#CN | CC/C=C(\CO)S[C]C=N | +20 ± 1 | 74 ± 1
C#CC1=NCCC1=C | C#C[C-]1[NH+]=CCC1=C | +27 ± 1 | 68 ± 1
C=C1SC=C(Cl)C1=O | C=C1S[C]C(Cl)C1=O | +54 ± 1 | 74 ± 1
C/N=C(/C)C(=N)CO | C=[NH+][C-](C)C(=N)CO | +22 ± 1 | 68 ± 1
C=CC/C=[O+]/COC | [CH2+]/C=C\COCOC | +21 ± 1 | 26 ± 1
C=C1NC=C(N)[SiH2]1 | C=C1[NH+]=CC(N)[SiH-]1 | +38 ± 1 | 62 ± 1
CCc1n[nH]c(=O)n1S | CCc1[nH]nc([O-])[n+]1S | +17 ± 1 | 61 ± 1
CCC1=N[C@H](C)C[C@@H]1NC | CCC1=[NH+][C-](C)CC1NC | +39 ± 1 | 76 ± 1